Isomers by computed energy, kcal/mol (gas phase, electronic energies; best shapes found; ±0.6 kcal/mol)

isomer,energy
C=C1C[C@@]2(C)CO[C@@H]1C2,0
C=C[C@@H]1C[C@@]2(C)CO[C@@H]12,36
C=C=CCC1(C)COC1,45
C=C1CC1C1(C)COC1,50

isomer,energy
C=C(C)[C@@H]1CC=N[C@@]1(F)Br,0
C=C1CN2CC[C@@H]1[C@]2(F)Br,6
C#CCN1CCCC1(F)Br,22
C[C@@]12CN3[C@@H]1C[C@@H]2[C@]3(F)Br,37

isomer,energy
CCC/N=C(/F)C/C=N\C=N,0
CCC/N=C(/F)CC1N=CN1,9
CCCN[C@@]1(F)C[C@H]1N=C=N,11

isomer,energy
N=N/C=C/O,0
[N-]=[N+]=CCO,1
N=NC1CO1,18
C=C/N=N\O,19
C1=NNOC1,20

isomer,energy
Cc1ccc(C)nc1,0
[C-]#[N+]/C(C)=C\C=C\C,47
C=C/C(C)=N\C#CC,64
CC1=C=NC(C)=CC1,71
CC1=CCC(C)=N[C]1,79
CC1=NC2=C(C)CC12,98

isomer,energy
C[C@@H]1CC(Br)=N[C@H]2S[C@@H]12,0
CC1CC(Br)=NC=C1S,1
CC1CC(Br)=NCC1=S,1
CC1(Br)CC=C(S)C=N1,1
C[C@@H]1C=C(Br)N=C[C@@H]1S,9
S[C@@]12C=N[C@@H](Br)C[C@@H]1C2,13

isomer,energy
C=C(Cl)C(Cl)(CC=O)C(C)=N,0
C=C(Cl)C1(Cl)CCON=C1C,25
C=CC(Cl)(C(=C)Cl)/C(C)=N\O,40
C=C[C@@](Cl)(C(=C)Cl)[C@@H](C)N=O,55
C=C=NOCC/C(Cl)=C(/C)Cl,57

isomer,energy
C#CCC1=NC(C)(F)NO1,0
C#C/C=C1/NC(C)(F)NO1,9
C=C=CC1=[NH+]C(C)(F)[N-]O1,20
C#CC=C=NC(C)(F)NO,31
C#C/C=C1/[N-]C(C)(F)[NH2+]O1,42

isomer,energy
C#C/C(C)=N\SC(=O)Br,0
C#CC(=C)NSC(=O)Br,6
O=C1C=C=C(CBr)NS1,14
C#CC(=N)COC(=S)Br,15
C#CC(=C)N=S=C(O)Br,42
BrC12CC(=C=CO1)NS2,47
BrC12C=C=C(CO1)NS2,54

isomer,energy
CC(=N)CCCC=O,0
CC1(NO)C=CCC1,33
C[C@@]12CCC[C@@H]1ON2,38